Calculated relative energies of isomers, kcal/mol (gas phase, no zero-point energy; best shapes found; machine-learned potential, ±0.8 kcal/mol)

isomer,energy
CC(=O)O[C@@H]1C[C@H](Br)C[C@H]1C,0.0
C=CCC(Br)CCOC(C)=O,18.7
C=CCC(Br)CCOC(=C)O,46.0